Calculated relative energies of isomers, kJ/mol (gas phase, no zero-point energy; best shapes found; from a machine-learned potential)

isomer,energy
O=C/C=C\CC1CO1,0
O/C=C\C=C\C1CO1,15 ± 1
O/C=C\C=C=CCO,20 ± 1

---

isomer,energy
C=C(NC)C(O)(Cl)CC,0
CCC(Cl)/C(CO)=N/C,27 ± 3
CC/C(Cl)=C(/CO)NC,46 ± 3
CC[C@H](Cl)[C@@]1(NC)CO1,77 ± 3

---

isomer,energy
[SiH3]C1C=CC=N1,0
[SiH3]C1=CC=NC1,4 ± 2
[SiH3]C1C=CN=C1,5 ± 2
[SiH3]C1=CN=CC1,8 ± 2
C1=N[C@H]2[SiH2][C@H]2C1,78 ± 2

---

isomer,energy
CC1=C(F)CC(=O)CC1C,0
C[C@]12C[C@H]1CC(=O)C[C@@H]2F,36 ± 3
C=C(C)/C(C)=C(/F)CC=O,113 ± 3
C=C1[C@H](C)C[C@]2(O)C[C@]12F,134 ± 3